Loss of ammonia: 12 computed examples (electronic energies, gas phase; products apart; closed-shell steps only; ±0.6 kcal/mol)

(barrier, reaction energy; kcal/mol)
CC(C)(C)C(F)C(N)N>>CC(C)(C)C(F)C=N.N  58.1  13.2
C=C[C@@](N)(O)[C@H](O)CC>>C=CC(=O)C(O)CC.N  45.0  5.2
C[C@@H]1CN[C@H]1C(=N)N>>C[C@@H]1CN[C@H]1C#N.N  67.2  13.8
NC1(CS)CCS1>>N.SCC1=CCS1  77.3  23.2
CC(C)(C)C(F)C(N)N>>CC(C)(C)/C(F)=C/N.N  74.8  13.5
CC1=C(CCl)CSC1(N)O>>CC1=C(CCl)CSC1=O.N  38.4  -4.6
CN(N)C(C)(C)C>>C=NC(C)(C)C.N  72.4  -10.6
CO/C(O)=C(/C#N)C(C)N>>C=C/C(C#N)=C(/O)OC.N  78.2  19.5
C[C@@H]1CN[C@H]1C(=N)N>>CC1CNC1=C=N.N  89.0  43.5
N/C=C(\F)CCCN>>C=CC/C(F)=C/N.N  72.0  14.7
C[C@@H](N)[C@@]1(CCl)[SiH2][C@@H]1C>>C=C[C@@]1(CCl)[SiH2][C@@H]1C.N  72.2  16.6
C/C=C(\C#N)CC(C)N>>C/C=C(C#N)/C=C/C.N  63.5  11.8